Calculated reactions (gas phase, electronic energies; closed-shell steps only; from a machine-learned potential)

# CC(C)CNC(=O)COC(F)(F)F

| product | barrier (eV) |
|---|---|
| CC(C)C/N=C(/O)COC(F)(F)F | 2.29 ± 0.04 |
| CC(C)C[NH2+]/C([O-])=C/OC(F)(F)F | 3.35 ± 0.04 |
| CC(C)CN=C=O.COC(F)(F)F | 3.99 ± 0.04 |
| C[C@@H]1CN[C@](O)(COC(F)(F)F)C1 | 4.03 ± 0.04 |
| C=NC(=O)COC(F)(F)F.CCC | 4.38 ± 0.04 |
| CC(C)C=N.O[C]COC(F)(F)F | 4.72 ± 0.04 |


# COP(=O)(CC(=O)NCC(=O)O)OC

| product | barrier (eV) |
|---|---|
| COP(=O)(/C=C(\O)NCC(=O)O)OC | 2.48 ± 0.04 |
| COP(=O)(/C=C(/O)NCC(=O)O)OC | 2.58 ± 0.04 |
| C=P(O)(OC)OC.O=C=NCC(=O)O | 2.69 ± 0.04 |
| COP(=O)(CC(=O)NC=C(O)O)OC | 2.77 ± 0.04 |
| COP(C)(=O)OC.O=C=NCC(=O)O | 3.90 ± 0.04 |


# CC#CCC(=O)NCc1cccs1

| product | barrier (eV) |
|---|---|
| C=C=CC.O=C=NCc1cccs1 | 2.63 ± 0.04 |
| CC#CC[C@@]1(O)NC=C2SC=C[C@H]21 | 3.00 ± 0.04 |
| CC#CC.O=C=NCc1cccs1 | 3.81 ± 0.04 |


# CC(=O)NCOc1ccccc1

| product | barrier (eV) |
|---|---|
| C/C(O)=N\COc1ccccc1 | 2.09 ± 0.04 |
| C=NC(C)=O.O=C1C=CC=CC1 | 2.46 ± 0.04 |
| C=NC(C)=O.Oc1ccccc1 | 2.61 ± 0.04 |
| C.O=C=NCOc1ccccc1 | 3.92 ± 0.04 |
| CC(=O)N1CO[C@@H]2C=CC=C[C@H]21 | 4.31 ± 0.04 |


# CNC(=O)CC1CCC1

| product | barrier (eV) |
|---|---|
| C/N=C(/O)CC1CCC1 | 2.01 ± 0.03 |
| CC1CCC1.CN=C=O | 3.73 ± 0.03 |
| CCC/C=C/C(=O)NC | 3.77 ± 0.03 |


# CC(=O)CC(=O)NCP(C)C

| product | barrier (eV) |
|---|---|
| C=C(C)O.CP(C)CN=C=O | 1.98 ± 0.03 |
| CC(=O)/C=C(/O)NCP(C)C | 2.35 ± 0.03 |
| C=C(O)NCP(C)C.C=C=O | 2.58 ± 0.03 |
| CC(C)=O.CP(C)CN=C=O | 3.66 ± 0.03 |
| C.CP(C)CN1C(=O)CC1=O | 3.78 ± 0.03 |


# CNC(=O)CC=O

| product | barrier (eV) |
|---|---|
| C=CO.CN=C=O | 1.99 ± 0.02 |
| C/N=C(/O)CC=O | 2.10 ± 0.02 |
| CNC(=O)/C=C/O | 2.82 ± 0.02 |
| C/N=C1/CC(O)O1 | 2.82 ± 0.02 |
| CC=O.CN=C=O | 3.64 ± 0.02 |


# COP(=O)(OC)OCC(=O)NCCl

| product | barrier (eV) |
|---|---|
| C=NC(=O)COP(=O)(OC)OC.Cl | 1.85 ± 0.04 |
| COP1(O)(OC)OC=C(NCCl)O1 | 2.25 ± 0.04 |
| COP(=O)(OC)O/C=C(/[O-])[NH2+]CCl | 3.70 ± 0.04 |
| COP(=O)(OC)OC[C]O.N=CCl | 4.59 ± 0.04 |


# CC(=O)CCC(=O)NCc1ccco1

| product | barrier (eV) |
|---|---|
| CC1=CCC(O)(NCc2ccco2)O1 | 1.80 ± 0.04 |


# CNC(=O)CC(C)=O

| product | barrier (eV) |
|---|---|
| C=C(C)O.CN=C=O | 2.00 ± 0.02 |
| C/N=C(/O)CC(C)=O | 2.11 ± 0.02 |
| CN/C(O)=C\C(C)=O | 2.35 ± 0.02 |
| C/N=C1/CC(C)(O)O1 | 2.66 ± 0.02 |
| CNC(=O)/C=C(/C)O | 2.93 ± 0.02 |
| C=C(O)CC(=O)NC | 3.01 ± 0.02 |
| CC(C)=O.CN=C=O | 3.69 ± 0.02 |
| C.CNC(=O)C=C=O | 3.88 ± 0.02 |


# CNC(=O)CF

| product | barrier (eV) |
|---|---|
| C/N=C(/O)CF | 2.15 ± 0.02 |
| [CH2-]/[NH+]=C(\O)CF | 2.63 ± 0.02 |
| CN/C(O)=C\F | 2.99 ± 0.02 |
| COC(=N)CF | 3.23 ± 0.02 |
| CF.CN=C=O | 4.76 ± 0.02 |


# CC(=O)NCB(O)O

| product | barrier (eV) |
|---|---|
| CC1(O)NCB(O)O1 | 2.01 ± 0.02 |
| C/C(O)=N\CB(O)O | 2.25 ± 0.02 |
| C=C(O)NCB(O)O | 3.03 ± 0.02 |
| C[C@@]1(O)N[C@H]1B(O)O | 3.32 ± 0.03 |
| C=C([O-])[NH2+]CB(O)O | 3.39 ± 0.02 |
| C.O=C=NCB(O)O | 3.97 ± 0.02 |